Addition: 10 computed examples (gas phase, electronic energies; relative to separate molecules; closed-shell steps only)

barrier, reaction energy in eV
- COC1=NOC1.NN/C=C(/N)S → CO[C@@]1([C@H](NN)C(N)=S)CON1: 0.63 ± 0.04, -1.19 ± 0.04
- C#CC(S)C=C.OC1=CNC1 → C=C[C@@H](S)C(=C)[C@]1(O)C=NC1: 0.94 ± 0.03, -2.04 ± 0.03
- SC1=C(Cl)CC1.SC1=CCP1 → S=C1CC[C@@]1(Cl)[C@]1(S)CCP1: 0.92 ± 0.03, -1.26 ± 0.03
- SC1=C(Cl)CC1.SC1=CCP1 → S=C1CC[C@@]1(Cl)[C@H]1CP[C@@H]1S: 1.02 ± 0.03, -1.29 ± 0.03
- C/N=N/C=O.N[SiH2]NCO → CN(NC=O)N[SiH2]NCO: 2.26 ± 0.03, -0.18 ± 0.03
- C[C@@H](P)[C@H](O)S.O=C1CC1(S)Br → C[C@@H](P)[C@H](O)S[C@]1(O)C[C@@]1(S)Br: 1.22 ± 0.04, -1.17 ± 0.04
- C#CC(S)C=C.OC1=CNC1 → C=C[C@@H](S)/C=C/[C@@H]1NCC1=O: 0.93 ± 0.03, -2.47 ± 0.03
- C=NCC#CN.NOCCCS → C=NC/C=C(/N)SCCCON: 2.33 ± 0.10, -1.82 ± 0.04
- C=C1NC1CO.OC1C=CCC1 → C[C@@]1([C@@H]2C=C[C@@H](O)C2)N[C@H]1CO: 3.69 ± 0.04, -1.55 ± 0.04
- S=C1CC1(S)Cl.SC1CCSC1 → S[C@@]1(Cl)C[C@@H]1SS[C@@H]1CCSC1: 1.69 ± 0.04, -1.65 ± 0.04